Computed reactions and their energies (electronic energies, gas phase; products apart; closed-shell steps only; machine-learned potential, ±3 kJ/mol)

From CCC(=O)C(CCl)ONC
- C=N.CCC(=O)C(O)CCl: ΔE = -82 kJ/mol
- C=C(ONC)C(=O)CC.Cl: ΔE = 62 kJ/mol  (loss of hydrogen chloride)
- CCC(=O)NC.O=CCCl: ΔE = -151 kJ/mol
- CC/C(O)=C(/CCl)ONC: ΔE = 45 kJ/mol  ([1,3] hydrogen shift)